Calculated reaction path (electronic energies, gas phase; machine-learned potential, ±0.7 kcal/mol)

CCC[C@@](O)(OC)[C@H](C)Cl → CCCC(=O)C(C)Cl.CO (loss of methanol)

25
reactant, positions in Å
C 1.43 1.75 2.46
C 0.40 0.80 1.86
C 0.66 0.57 0.38
C -0.37 -0.33 -0.29
O -0.36 -1.64 0.26
O -1.61 0.29 -0.09
C -2.73 -0.34 -0.69
C -0.07 -0.60 -1.78
C 1.29 -1.20 -2.05
Cl -0.26 0.92 -2.72
H 2.44 1.35 2.34
H 1.26 1.91 3.52
H 1.40 2.72 1.96
H -0.60 1.20 2.00
H 0.45 -0.15 2.41
H 0.66 1.52 -0.14
H 1.65 0.12 0.25
H -0.51 -1.54 1.21
H -2.72 -1.41 -0.52
H -3.61 0.09 -0.22
H -2.76 -0.13 -1.76
H -0.85 -1.27 -2.15
H 1.41 -2.11 -1.46
H 2.08 -0.50 -1.81
H 1.37 -1.45 -3.11

25
transition state, 43.5 kcal/mol above the reactant
C 1.53 1.92 2.34
C 0.52 0.91 1.84
C 0.69 0.64 0.35
C -0.13 -0.52 -0.16
O -0.19 -1.62 0.57
O -1.72 -0.11 0.23
C -2.80 -0.28 -0.69
C -0.03 -0.82 -1.66
C 1.30 -1.47 -1.97
Cl -0.25 0.65 -2.67
H 2.55 1.55 2.21
H 1.39 2.13 3.40
H 1.45 2.86 1.80
H -0.49 1.27 2.02
H 0.62 -0.03 2.38
H 0.49 1.53 -0.23
H 1.73 0.36 0.16
H -1.37 -1.10 0.75
H -2.81 -1.28 -1.11
H -3.72 -0.11 -0.14
H -2.71 0.46 -1.49
H -0.84 -1.49 -1.92
H 1.42 -2.34 -1.34
H 2.12 -0.78 -1.80
H 1.32 -1.77 -3.02

25
product, +6.5 kcal/mol relative to the reactant
C 1.53 1.88 2.29
C 0.87 0.58 1.85
C 0.85 0.44 0.34
C 0.19 -0.81 -0.13
O -0.36 -1.60 0.61
O -2.33 0.67 0.34
C -3.25 0.53 -0.73
C 0.25 -1.19 -1.61
C 1.52 -1.96 -1.90
Cl 0.15 0.25 -2.67
H 2.55 1.95 1.92
H 1.56 1.96 3.38
H 0.97 2.74 1.91
H -0.15 0.54 2.22
H 1.39 -0.28 2.29
H 0.32 1.28 -0.11
H 1.86 0.48 -0.08
H -2.24 -0.18 0.77
H -2.99 -0.30 -1.39
H -4.27 0.41 -0.37
H -3.20 1.45 -1.32
H -0.63 -1.79 -1.83
H 1.55 -2.85 -1.28
H 2.40 -1.35 -1.70
H 1.54 -2.26 -2.95

Bond lengths, start to saddle to product (Å; atoms in order): C4–O6 1.40, 1.69, 2.96; O5–H18 0.96, 1.30, 2.36; O6–H18 2.50, 1.17, 0.96